Calculated reactions and barriers (gas phase, no zero-point energy; reactants and products apart; ±0.6 kcal/mol)

BrCSC[SH:1].C[C:2]1(F)C[N:3]1S → C[C:2](F)(C[NH:3]S)[S:1]CSCBr (two become one): broken S1–H4, C2–N3; formed S1–C2, H4–N3; ΔE -31 kcal/mol; barrier 49 kcal/mol

* * *

C/C([SH:1])=[CH:2]/C(C)(C)C → CC(=[S:1])[CH2:2]C(C)(C)C (rearrangement): broken S1–H3; formed C2–H3; ΔE -4 kcal/mol; barrier 51 kcal/mol

C/C(=C/[C:2](C)(C)[CH3:3])[SH:1] → CC(C=[C:2](C)C)=[S:1].[CH4:3] (loss of methane): broken S1–H4, C2–C3; formed C3–H4; ΔE 14 kcal/mol; barrier 62 kcal/mol

* * *

C[C:1](C=O)([OH:2])[NH:3]C#[N:4] → C(=[NH:3])=[NH:4].C[C:1](C=O)=[O:2] (fragmentation): broken C1–N3, O2–H5; formed N4–H5; ΔE 15 kcal/mol; barrier 39 kcal/mol

O=C[C:2](O)([CH3:1])[NH:3]C#[N:4] → C(=[NH:3])=[NH:4].O=C[C:2](O)=[CH2:1] (fragmentation): broken C1–H5, C2–N3; formed N4–H5; ΔE 18 kcal/mol; barrier 45 kcal/mol

C[C:1](C=O)([OH:2])[NH:3]C#N → C/[C:1](C=O)=[N:3]\C#N.[OH2:2] (loss of water): broken C1–O2, N3–H4; formed O2–H4; ΔE 11 kcal/mol; barrier 47 kcal/mol

CC(O)([CH:1]=[O:2])[NH:3]C#N → C[C@]1(O)[C@@H:1]([OH:2])[N:3]1C#N (rearrangement): broken N3–H4; formed C1–N3, O2–H4; ΔE 18 kcal/mol; barrier 49 kcal/mol

CC(NC#N)([OH:1])[CH:2]=[O:3] → C[C@]1(NC#N)[O:1][C@H:2]1[OH:3] (rearrangement): broken O1–H4; formed O1–C2, O3–H4; ΔE 15 kcal/mol; barrier 51 kcal/mol

C[C:1](C=O)([OH:2])[NH:3]C#N → C[C:1](C=O)=[O:2].N#C[NH2:3] (fragmentation): broken C1–N3, O2–H4; formed N3–H4; ΔE 12 kcal/mol; barrier 53 kcal/mol